Computed reactions and their energies (electronic energies, gas phase; products apart; ±0.6 kcal/mol)

C[CH:1]1[N:2]=C=N[C:3](=O)[PH:4]1 → C[CH:1]=[PH:4].O=[C:3]=NC#[N:2] (retro-[4+2] cycloaddition): broken C1–N2, C3–P4; reaction energy +1 kcal/mol

C[CH:1]1N=C=[N:2][C:3](=O)[PH:4]1 → C/[CH:1]=N\C#[N:2].O=[C:3]=[PH:4] (retro-[4+2] cycloaddition): broken C1–P4, N2–C3; reaction energy +1 kcal/mol

CC1[N:1]=C=[N:2][C:3](=O)[PH:4]1 → CC([NH:1]C#[N:2])[P:4]=[C:3]=O (rearrangement): broken N2–C3, P4–H5; formed N1–H5; reaction energy -14 kcal/mol